Computed reactions, easiest found (electronic energies, gas phase; products apart; from a machine-learned potential, ±0.8 kcal/mol)

O=C(O)CCOC(=O)OCS
1. C=S.O=C(O)CCOC(=O)O; barrier 30.1 kcal/mol; ΔE 17.8 kcal/mol
2. C=CC(=O)O.O=C(O)OCS; barrier 47.6 kcal/mol; ΔE 15.0 kcal/mol
3. O=C(O)CCOC1(O)OCS1; barrier 47.8 kcal/mol; ΔE 26.3 kcal/mol
4. CCOC(=O)OCS.O=C=O; barrier 78.7 kcal/mol; ΔE -6.0 kcal/mol
5. C=COC(=O)OCS.O[C]O; barrier 97.8 kcal/mol; ΔE 72.8 kcal/mol

PCC1BCN=CN1
1. PC1[BH2-]CN=C[NH+]=C1; barrier 30.9 kcal/mol; ΔE 23.3 kcal/mol
2. PC1[BH-]2CN=C[NH2+]C21; barrier 64.0 kcal/mol; ΔE 34.2 kcal/mol